Computed barriers for different R in [R]C=C with hydrogen chloride (addition) (electronic energies, gas phase; relative to separate molecules; lowest routes found; from a machine-learned potential, ±0.5 kcal/mol)

R = chloromethyl: C=CCCl.Cl → ClCCCCl

| R | barrier (kcal/mol) | reaction energy (kcal/mol) |
|---|---|---|
| 2-hydroxyethyl | 39 | -18 |
| isopropyl | 41 | -19 |
| carbamoyl | 42 | -19 |
| phenyl | 42 | -17 |
| chloromethyl | 43 | -20 |
| cyanomethyl | 45 | -20 |
| 2-thienyl | 45 | -16 |
| amino | 46 | -14 |
| bromo | 47 | -21 |
| acetamido | 47 | -17 |
| chloro | 48 | -19 |